Lowest calculated barriers found (electronic energies, gas phase; relative to the pair in contact; products in contact; ±0.6 kcal/mol)

product, barrier, reaction energy (kcal/mol)

# CS(=O)(=O)CS.O=N[O-]
CS(=O)(=O)C[S-].O=NO	2.2	+1.1  (hydrogen transfer between molecules)
CON=O.O=S([O-])CS	43.9	+20.9  (substitution at carbon)
CS(=O)(=O)CON=O.[SH-]	73.6	+24.7  (substitution at carbon)

* * *

# O=[N+]([O-])CS.O=[N+]=O
N#[O+].O=[O+]N([O-])CS	42.1	+34.4  (substitution at oxygen)

* * *

# O=CCS.O=[N+]=O
O=NO/[O+]=C/CS	33.0	+27.9  (addition)

* * *

# N#CCCS.O=[N+]=O
O=[N+]([O-])N=C=CC[SH2+]	53.4	+25.2  (addition)

* * *

# C[C+](C)C.FC(F)CS
CC(C)(C)F.FC1C[SH+]1	11.3	+5.8

* * *

# C[C+](C)C.FCCS
C1C[SH+]1.CC(C)(C)F	4.0	-10.4